Lowest calculated barriers found (electronic energies, gas phase; relative to separate molecules; products apart, ions in contact; closed-shell steps only; from a machine-learned potential)

From C1OC2=C(C2)O1.CO/C=N/O
  CO[C@@H](N=O)[C@]12C[C@H]1OCO2   ΔE = -56.6 ± 0.8 kcal/mol; barrier 11.0 ± 0.9 kcal/mol  (addition)
  CO[C@@]12C[C@]1(/C=N/O)OCO2   ΔE = -75.6 ± 0.8 kcal/mol; barrier 38.0 ± 0.8 kcal/mol
From CC(P)C(=O)OCN
  C=N.CC(P)C(=O)O   ΔE = 18.5 ± 0.6 kcal/mol; barrier 28.4 ± 0.6 kcal/mol
  C/C(P)=C(/O)OCN   ΔE = 24.5 ± 0.6 kcal/mol; barrier 71.5 ± 0.6 kcal/mol  ([1,3] hydrogen shift)
  CC(P)=C=O.NCO   ΔE = 37.1 ± 0.6 kcal/mol; barrier 81.2 ± 0.6 kcal/mol
  C[C@@H]1PO[C@@H]1OCN   ΔE = 19.7 ± 0.6 kcal/mol; barrier 89.3 ± 0.6 kcal/mol
From C/C(O)=C(/O)CCS
  CC(O)C(=O)CCS   ΔE = -8.7 ± 0.6 kcal/mol; barrier 42.6 ± 0.6 kcal/mol
  C[C@@H](O)[C@@]1(O)CCS1   ΔE = -1.1 ± 0.6 kcal/mol; barrier 44.5 ± 0.6 kcal/mol
  CC1(O)SCC[C-]1[OH2+]   ΔE = 60.5 ± 0.6 kcal/mol; barrier 71.7 ± 0.6 kcal/mol
  C=C/C(O)=C(\C)O.S   ΔE = 17.6 ± 0.6 kcal/mol; barrier 74.2 ± 0.6 kcal/mol  (loss of hydrogen sulfide)
From CC(Br)=C=C1OCCC1Cl
  C/C(Br)=C(\Cl)C1=CCCO1   ΔE = -11.1 ± 0.7 kcal/mol; barrier 50.4 ± 2.1 kcal/mol  ([1,3] shift of a group)
  CC(Br)=C=C1C=CCO1.Cl   ΔE = 13.9 ± 0.7 kcal/mol; barrier 53.9 ± 0.7 kcal/mol  (loss of hydrogen chloride)
  C=C(Br)C#CC(Cl)CCO   ΔE = 14.4 ± 0.7 kcal/mol; barrier 70.6 ± 0.8 kcal/mol
  CC(Br)=C=C1CC(Cl)CO1   ΔE = -0.1 ± 0.7 kcal/mol; barrier 73.2 ± 0.8 kcal/mol
  C/C(Br)=C/[C-]1[O+]=CCC1Cl   ΔE = 22.2 ± 2.1 kcal/mol; barrier 79.4 ± 0.7 kcal/mol  ([1,4] hydrogen shift)
  C=C(Br)C#COCCCCl   ΔE = 28.2 ± 0.7 kcal/mol; barrier 93.1 ± 0.8 kcal/mol
From CC(=O)/C(Cl)=C\N
  C/C(O)=C(\Cl)C=N   ΔE = 6.8 ± 0.5 kcal/mol; barrier 9.8 ± 0.5 kcal/mol  ([1,5] hydrogen shift)
  C.N=CC(Cl)=C=O   ΔE = 37.2 ± 0.5 kcal/mol; barrier 77.2 ± 0.5 kcal/mol  (loss of methane)
From CC(=C=NC#N)C(C)C
  C=CC.CC#CNC#N   ΔE = 38.5 ± 0.6 kcal/mol; barrier 62.0 ± 0.6 kcal/mol  (loss of propene)
  C=C(C#N)C(C)C.[C-]#[NH+]   ΔE = 6.0 ± 0.6 kcal/mol; barrier 63.0 ± 0.7 kcal/mol
  C#N.CC(C)=C(C)C#N   ΔE = -13.3 ± 0.6 kcal/mol; barrier 63.6 ± 0.6 kcal/mol  (loss of hydrogen cyanide)
  C#N.C=C(C#N)C(C)C   ΔE = -9.2 ± 0.6 kcal/mol; barrier 66.5 ± 0.7 kcal/mol  (loss of hydrogen cyanide)
  C=C(/C=N\C#N)C(C)C   ΔE = -10.6 ± 0.6 kcal/mol; barrier 67.2 ± 0.6 kcal/mol  ([1,3] hydrogen shift)
  [C-]#[N+]C(C)(C#N)C(C)C   ΔE = -11.2 ± 0.6 kcal/mol; barrier 75.9 ± 0.6 kcal/mol  ([2,3] sigmatropic shift)
  CC(C)C1=C(N=C=N)C1   ΔE = 27.2 ± 0.6 kcal/mol; barrier 79.6 ± 0.7 kcal/mol
From C=C(C)O[SiH2]C
  C[SiH2]CC(C)=O   ΔE = 9.9 ± 0.4 kcal/mol; barrier 40.8 ± 0.4 kcal/mol  ([1,3] shift of a group)
  C[SiH-][O+]=C(C)C   ΔE = 46.4 ± 0.4 kcal/mol; barrier 54.9 ± 0.4 kcal/mol  ([1,4] hydrogen shift)
  C#CC.C[SiH2]O   ΔE = 30.2 ± 0.4 kcal/mol; barrier 83.7 ± 0.4 kcal/mol
  C=[SiH]OC(=C)C.[H][H]   ΔE = 60.8 ± 0.4 kcal/mol; barrier 87.7 ± 0.4 kcal/mol  (loss of hydrogen)
From C[C@@H](O)[C@@]1(C)C[C@@H]([SiH3])[C@@]1(C)O
  C=C1[C@H]([SiH3])C[C@]1(C)[C@@H](C)O.O   ΔE = 19.1 ± 0.8 kcal/mol; barrier 72.7 ± 0.8 kcal/mol  (loss of water)
  CC=O.C[C@@H]1C[C@@H]([SiH3])[C@@]1(C)O   ΔE = 16.4 ± 0.8 kcal/mol; barrier 95.6 ± 0.8 kcal/mol  (loss of acetaldehyde)
From C=C(OF)C(C)CC
  CC[C@@H](C)[C@@]1(F)CO1   ΔE = -69.2 ± 0.6 kcal/mol; barrier 19.6 ± 2.1 kcal/mol
  C=C(F)OC(C)CC   ΔE = -73.9 ± 0.6 kcal/mol; barrier 49.0 ± 0.6 kcal/mol
From CC#C[C@@H](O)[C@](C)(N)O
  CC#CC(O)C(C)=O.N   ΔE = 9.4 ± 0.6 kcal/mol; barrier 38.8 ± 0.6 kcal/mol  (loss of ammonia)
  CC#C/C(O)=C(\C)N.O   ΔE = 9.5 ± 0.6 kcal/mol; barrier 58.5 ± 0.7 kcal/mol  (loss of water)
  CC#CC(O)C(C)=N.O   ΔE = 14.4 ± 0.6 kcal/mol; barrier 61.2 ± 0.6 kcal/mol  (loss of water)
  C=C(N)O.CC=C=CO   ΔE = 26.3 ± 0.6 kcal/mol; barrier 63.8 ± 0.6 kcal/mol
  CC(O)=C=CC(C)(N)O   ΔE = -0.2 ± 0.6 kcal/mol; barrier 66.9 ± 0.6 kcal/mol  ([1,3] shift of a group)
  C/C=C1/O[C@H]1[C@](C)(N)O   ΔE = 7.6 ± 0.6 kcal/mol; barrier 76.0 ± 0.6 kcal/mol
  C/C=C1/O[C@@](C)(N)[C@@H]1O   ΔE = -7.4 ± 0.6 kcal/mol; barrier 81.6 ± 0.7 kcal/mol
From CO[C@@H](N)[C@@H]1CCO1
  CO.N=CC1CCO1   ΔE = 18.0 ± 0.6 kcal/mol; barrier 57.9 ± 0.6 kcal/mol  (loss of methanol)
  C=CC(N)OC.C=O   ΔE = 13.2 ± 0.6 kcal/mol; barrier 68.1 ± 0.6 kcal/mol  (retro-[2+2] cycloaddition)
From COCO[S+](C)C(C)=N
  COC(O)/[NH+]=C(/C)SC   ΔE = -41.8 ± 0.6 kcal/mol; barrier 56.4 ± 0.6 kcal/mol
  C/[O+]=C\O.CSC(C)=N   ΔE = -20.2 ± 0.6 kcal/mol; barrier 56.4 ± 0.6 kcal/mol
  C=O.CO[S+](C)C(C)=N   ΔE = 9.8 ± 0.6 kcal/mol; barrier 67.2 ± 0.7 kcal/mol  (loss of formaldehyde)